Lowest calculated barriers found (gas phase, electronic energies; products apart; closed-shell steps only; from a machine-learned potential)

COC1(C)CCC(=O)C1
→ CC1=CC(=O)CC1.CO: barrier 57.5 ± 0.4 kcal/mol   energy change 10.6 ± 0.4 kcal/mol  (loss of methanol)
→ C=C1CCC(=O)C1.CO: barrier 66.6 ± 0.4 kcal/mol   energy change 20.1 ± 0.4 kcal/mol  (loss of methanol)
→ COC1(C)CC=C(O)C1: barrier 76.6 ± 0.4 kcal/mol   energy change 12.9 ± 0.4 kcal/mol  ([1,3] hydrogen shift)
→ C[C@]12CC[C@](O)(CO1)C2: barrier 82.5 ± 0.4 kcal/mol   energy change -1.5 ± 0.4 kcal/mol
→ C=C(O)C/C=C(\C)OC: barrier 82.9 ± 2.0 kcal/mol   energy change 26.2 ± 0.4 kcal/mol
→ COC(C)(C)CC=C=O: barrier 90.9 ± 0.4 kcal/mol   energy change 22.0 ± 0.4 kcal/mol